Computed barriers and reaction energies (gas phase, electronic energies; products apart; from a machine-learned potential)

reactant: N#C[C:1]1=C(O)B[CH2:2]O1
product: N#C[CH:1]1[O+]=[CH:2][BH-]=C1O
bonds: broken C2–H3; formed C1–H3
reaction energy: 67 ± 2 kJ/mol
barrier: 206 ± 2 kJ/mol

reactant: N#CC1=C([OH:1])[BH:2]CO1
product: N#CC1=[O+]C[BH2-:2]C1=[O:1]
bonds: broken O1–H3; formed B2–H3
reaction energy: 189 ± 2 kJ/mol
barrier: 324 ± 2 kJ/mol

reactant: OC1=C(C#[N:1])O[CH2:2]B1
product: OC1=[BH-][CH:2]=[O+]C1=C=[NH:1]
bonds: broken C2–H3; formed N1–H3
reaction energy: 136 ± 2 kJ/mol
barrier: 384 ± 2 kJ/mol

* * *

reactant: NC(=C=O)C(C=S)([NH2:1])[SH:2]
product: NC(=C=O)C(C=S)([NH3+:1])[S-:2]
bonds: broken S2–H3; formed N1–H3
reaction energy: 41 ± 3 kJ/mol
barrier: 105 ± 3 kJ/mol

reactant: NC(S)(C(=C=O)[NH2:1])[CH:2]=[S:3]
product: NC1(S)C(=C=O)[NH:1][S:3][CH2:2]1
bonds: broken N1–H4; formed N1–S3, C2–H4
reaction energy: -6 ± 3 kJ/mol
barrier: 241 ± 9 kJ/mol

reactant: N[C:1](C(S)(C=S)[NH2:3])=[C:2]=O
product: N[C@H:1]1[C@@](S)(C=S)[NH:3][C:2]1=O
bonds: broken N3–H4; formed C1–H4, C2–N3
reaction energy: -84 ± 3 kJ/mol
barrier: 250 ± 3 kJ/mol

* * *

reactant: CC(O)/C(=C(\O)C=[S:4])[O:3][O:2][CH3:1]
product: CC(O)C(/C(O)=C\[SH:4])=[O:3].[CH2:1]=[O:2]
bonds: broken C1–H5, O2–O3; formed S4–H5
reaction energy: -216 ± 3 kJ/mol
barrier: 57 ± 3 kJ/mol

* * *

reactant: CCC[CH:3]([CH2:2]C=[CH2:1])[NH:4]C
product: C([CH3:1])=[CH2:2].CCC/[CH:3]=[N:4]/C
bonds: broken C2–C3, N4–H5; formed C1–H5
reaction energy: 58 ± 3 kJ/mol
barrier: 205 ± 3 kJ/mol

reactant: C=C[CH2:1][CH:2](CCC)[NH:3]C
product: C=C/[CH:1]=[CH:2]/CCC.C[NH2:3]
bonds: broken C1–H4, C2–N3; formed N3–H4
reaction energy: 56 ± 3 kJ/mol
barrier: 265 ± 3 kJ/mol

reactant: CCCC(C[CH:2]=[CH2:1])[NH:3]C
product: CCC[C@@H]1C[C@H:2]([CH3:1])[N:3]1C
bonds: broken N3–H4; formed C1–H4, C2–N3
reaction energy: -5 ± 3 kJ/mol
barrier: 278 ± 3 kJ/mol

reactant: C=CC[CH:1]([CH2:2]CC)[NH:3]C
product: C=CC/[CH:1]=[N:3]\C.CC[CH3:2]
bonds: broken C1–C2, N3–H4; formed C2–H4
reaction energy: 75 ± 3 kJ/mol
barrier: 360 ± 9 kJ/mol

reactant: CCCC(C[CH:2]=[CH2:1])[NH:3]C
product: CCCC1C[CH2:2][CH2:1][N:3]1C
bonds: broken N3–H4; formed C1–N3, C2–H4
reaction energy: -65 ± 3 kJ/mol
barrier: 403 ± 3 kJ/mol

reactant: C=CC[CH:1]([CH2:2]CC)[NH:3]C
product: C=CC/[CH:1]=[N:3]/C.CC[CH3:2]
bonds: broken C1–C2, N3–H4; formed C2–H4
reaction energy: 60 ± 3 kJ/mol
barrier: 429 ± 3 kJ/mol

* * *

reactant: CC([C:1][O-])=[S:2](N)(=O)[CH3:3]
product: C/C(=[C:1](\[O-])[CH3:3])[S:2](N)=O
bonds: broken S2–C3; formed C1–C3
reaction energy: -276 ± 2 kJ/mol
barrier: 2 ± 2 kJ/mol

reactant: C[C:1]([C][O-])=[S:2](C)(=O)[NH2:3]
product: C[C:1]([C-]=O)([S:2](C)=O)[NH2:3]
bonds: broken S2–N3; formed C1–N3
reaction energy: -122 ± 3 kJ/mol
barrier: 58 ± 4 kJ/mol

* * *

reactant: C[NH:1][C@:2]1([F:3])C(=O)CCC[C@H]1F
product: C/[N:1]=[C:2]1\C(=O)CCCC1F.[FH:3]
bonds: broken N1–H4, C2–F3; formed F3–H4
reaction energy: 61 ± 3 kJ/mol
barrier: 187 ± 3 kJ/mol

reactant: C[NH:1][C@@:2]1(F)[C@H](F)CCC[C:3]1=O
product: C[NH+:1]1[C-:2](F)C(F)CCC[C:3]1=O
bonds: broken C2–C3; formed N1–C3
reaction energy: 267 ± 3 kJ/mol
barrier: 315 ± 3 kJ/mol

reactant: CN[C@]1(F)C(=[O:1])[CH2:2]CC[C@H]1F
product: CN[C@]1(F)C([OH:1])=[CH:2]CC[C@H]1F
bonds: broken C2–H3; formed O1–H3
reaction energy: 36 ± 3 kJ/mol
barrier: 322 ± 3 kJ/mol

reactant: CN[C@@]1(F)[C@H](F)C[CH2:3][CH2:2][C:1]1=O
product: CN[C@@](F)([C@H](F)C[CH:3]=[CH2:2])[CH:1]=O
bonds: broken C1–C2, C3–H4; formed C1–H4
reaction energy: 124 ± 3 kJ/mol
barrier: 349 ± 3 kJ/mol

reactant: C[NH:1][C@:2]1(F)C(=O)CCC[C@H:3]1F
product: C/[N:1]=[C:2](/F)C(=O)CCC[CH2:3]F
bonds: broken N1–H4, C2–C3; formed C3–H4
reaction energy: 76 ± 3 kJ/mol
barrier: 478 ± 3 kJ/mol